Isomers by computed energy, kcal/mol (gas phase, no zero-point energy; best shapes found)

C/N=C(\C)C(C)C=S  0.0
C/N=C(\C)CCC=S  0.2 ± 0.6
C/N=C(\C)[C@H]1C[C@H]1S  8.2 ± 0.6

C/C=C1/CCC(=O)C(=O)C1  0.0
C/C=C1\CCC(=O)C(=O)C1  0.1 ± 0.4
C=CC(=C)CCC(=O)C=O  20.1 ± 0.4
C=C1CCC(=C=O)OC1C  28.0 ± 0.4
C=C(CC=C=C=O)C(C)O  43.6 ± 0.4

C/C(=C\Cl)CCCBr  0.0
CCC/C(Br)=C(\C)Cl  1.6 ± 0.6
CCC/C(C)=C(/Cl)Br  4.8 ± 0.6

CCC(C)C(=O)SCF  0.0
CCC(=O)C(C)SCF  5.8 ± 0.6
CC/C(O)=C(/C)SCF  15.7 ± 0.6
C/C=C(\O)C(C)SCF  16.1 ± 0.6

C=C(N)CP(C)OCN(C)C  0.0
CCN(C)OP(C)CC(C)=N  21.7 ± 0.8
C=C(N)CP(C)ON(C)CC  25.8 ± 0.8
C=C([NH3+])[CH-]P(C)ON(C)CC  65.7 ± 0.8

O=C1COC(=O)C1CO  0.0
COC(=O)C1COC1=O  4.5 ± 0.4
COC(=O)C(=C=O)CO  12.4 ± 0.4
COC(=O)OCC=C=O  14.0 ± 0.4

C=C=C(ON)C(C)(C)NC=O  0.0
C=C=C(ON)C(C)(C)/C=[NH+]/[O-]  56.5 ± 0.8
C=C=C(ON)C(C)(C)C1NO1  61.6 ± 0.8

N#C/N=N\SC=C=O  0.0
N#CN1C(=O)C2SN21  4.5 ± 0.6
O=C1N=C=NS2=NC12  13.7 ± 0.6
O=C1N=C=NN2SC12  20.9 ± 0.6

CO[C@H]1OCNC[C@H]1C  0.0
CO[C@H]1[C@@H](C)CN[C@@H]1O  0.2 ± 0.7
CO/C=C(/C)CNCO  18.1 ± 0.7

CCC(F)(Cl)C=O  0.0
O[C@H]1CC[C@@]1(F)Cl  8.0 ± 0.5
O[C@]1(Cl)CC[C@H]1F  8.3 ± 0.5